Lowest calculated barriers found (electronic energies, gas phase; products apart; closed-shell steps only)

C=C(/C=C/NS)C(=C=O)C#N

| product | barrier (kcal/mol) | reaction energy (kcal/mol) | kind |
|---|---|---|---|
| C=C(C/C=N/S)C(=C=O)C#N | 58.5 ± 0.8 | -3.1 ± 0.8 | [1,3] hydrogen shift |
| C=C1C=C(NS)C(=O)C1=C=N | 76.1 ± 0.9 | -12.2 ± 0.8 |  |
| CC1=C(C#N)C(=O)C(NS)=C1 | 82.8 ± 0.8 | -27.9 ± 0.8 |  |

N=COC=C=C(Cl)OP

| product | barrier (kcal/mol) | reaction energy (kcal/mol) | kind |
|---|---|---|---|
| N=CO/C=C/[C-](Cl)[O+]=P | 23.1 ± 0.6 | -0.5 ± 2.1 | [1,4] hydrogen shift |
| N=CO/C=C\[C-](Cl)[O+]=P | 23.8 ± 0.6 | 1.0 ± 2.1 | [1,4] hydrogen shift |
| N=COC(Cl)C#COP | 43.9 ± 0.6 | 6.8 ± 0.6 | [1,3] shift of a group |
| N=C/C(C=O)=C(\Cl)OP | 53.2 ± 0.6 | -26.6 ± 0.6 | [1,3] shift of a group |

CCC1=CSC1=O

| product | barrier (kcal/mol) | reaction energy (kcal/mol) | kind |
|---|---|---|---|
| CCC(=C=O)C=S | 7.2 ± 0.5 | 0.5 ± 0.5 | ring opening |
| C#CCC.O=C=S | 56.4 ± 0.5 | 6.3 ± 0.5 | retro-[2+2] cycloaddition |

C[C@@H](F)[C@H](O)CCS

| product | barrier (kcal/mol) | reaction energy (kcal/mol) | kind |
|---|---|---|---|
| C/C=C(/O)CCS.F | 67.0 ± 0.6 | 12.0 ± 0.6 | loss of hydrogen fluoride |
| C[C@H]1SCC[C@H]1O.F | 67.6 ± 0.6 | -1.9 ± 0.6 | loss of hydrogen fluoride |
| C=CC(O)CCS.F | 69.1 ± 0.6 | 17.8 ± 0.6 | loss of hydrogen fluoride |
| CC(F)/C=C/CS.O | 75.2 ± 0.6 | 16.2 ± 0.6 | loss of water |
| C=C[C@@H](O)[C@@H](C)F.S | 76.2 ± 0.6 | 22.3 ± 0.6 | loss of hydrogen sulfide |
| C/C(F)=C\CCS.O | 81.3 ± 0.6 | 14.6 ± 0.6 | loss of water |

C/C=C(/Br)C(F)=S

| product | barrier (kcal/mol) | reaction energy (kcal/mol) | kind |
|---|---|---|---|
| C=C/C(Br)=C(/F)S | 31.3 ± 0.5 | 6.4 ± 0.5 | [1,5] hydrogen shift |
| CC1SC(F)=C1Br | 35.2 ± 0.5 | 5.3 ± 0.5 | ring closure (ring of 4) |
| C=CC(Br)=C=S.F | 58.8 ± 0.5 | 18.6 ± 0.5 | loss of hydrogen fluoride |
| CC(F)C(Br)=C=S | 60.3 ± 0.5 | 7.1 ± 0.5 | [1,3] shift of a group |
| FC1=C(Br)CCS1 | 61.0 ± 0.5 | -8.2 ± 0.5 |  |

COO[C@@H](C)[C@H](C)N

| product | barrier (kcal/mol) | reaction energy (kcal/mol) | kind |
|---|---|---|---|
| CC(=O)C(C)N.CO | 42.0 ± 2.1 | -51.3 ± 0.6 | loss of methanol |

CNC/C(=C\F)CC(C)(O)F

| product | barrier (kcal/mol) | reaction energy (kcal/mol) | kind |
|---|---|---|---|
| CNC/C(=C\F)CC(C)=O.F | 46.4 ± 0.8 | 14.2 ± 0.8 | loss of hydrogen fluoride |
| C=C(O)C/C(=C/F)CNC.F | 59.7 ± 0.8 | 26.6 ± 0.8 | loss of hydrogen fluoride |
| CNCC(=C\F)/C=C(\C)O.F | 60.4 ± 0.8 | 24.8 ± 0.8 | loss of hydrogen fluoride |
| C=C(F)C/C(=C/F)CNC.O | 82.5 ± 0.8 | 31.0 ± 0.8 | loss of water |
| C.CNC/C(=C\F)CC(=O)F | 92.3 ± 0.8 | 8.7 ± 0.8 | loss of methane |

O/C=C1\N[C@@H]2CC[C@H]12

| product | barrier (kcal/mol) | reaction energy (kcal/mol) | kind |
|---|---|---|---|
| CCC1C=N/C1=C\O | 87.8 ± 0.6 | -10.1 ± 0.6 |  |